Calculated relative energies of isomers, kcal/mol (gas phase, electronic energies; best shapes found; ±0.6 kcal/mol)

ON1CNC(F)SO1  0.0
OON1CNC(F)S1  18.9
OON(S)C/N=C/F  34.1

---

C=C=C(O)N(OCN)C(C)=O  0.0
CC1(CC#CO)ON1OCN  55.9
C=C(CC#CO)N(O)OCN  60.2

---

CCCCN1CN=C(C)C1  0.0
C=NC(C)C/N=C/CCC  13.2
C=NC(C)/C=N/CCCC  14.7

---

C=C(C)C1=NC=CB1C  0.0
C=C=C1N=CC(C)B1C  6.7
[C-]#[N+]C(=C=C)B(C)CC  23.8
C=C1C#[N+]C=C(C)[BH-]1C  38.5
C=C=C1N[C]C(C)B1C  41.1
C=C1[C]N2B(C)[C@@H](C)[C@@H]12  60.5